Computed reactions and their energies (gas phase, no zero-point energy; relative to the pair in contact; products in contact; closed-shell steps only)

Reactions of C=CC(C)(C)C.[NH4+]

| product | reaction energy (kJ/mol) |
|---|---|
| CC([NH3+])C(C)(C)C | -86 ± 2 |
| CC(C)(C)CC[NH3+] | -67 ± 2 |

Reactions of C=Cc1ccco1.[NH4+]

| product | reaction energy (kJ/mol) |
|---|---|
| C=CC1=[O+]CC=C1.N | 27 ± 2 |
| C/C=C1\C=CC=[O+]1.N | 35 ± 2 |
| C=CC1=[O+]C=CC1.N | 62 ± 2 |
| C=CC1C=CC=[O+]1.N | 82 ± 2 |

Reactions of C=C.[N-]=[N+]=[N-]

| product | reaction energy (kJ/mol) |
|---|---|
| C1C[N-]N=N1 | -5 ± 2 |
| C1C[N-]1.N#N | -4 ± 2 |
| C=C[N+](=[N-])[NH-] | 177 ± 2 |

Reactions of C=CCCO.[N-]=[N+]=[N-]

| product | reaction energy (kJ/mol) |
|---|---|
| OCCC1C[N-]N=N1 | 9 ± 2 |
| OCCC1CN=N[N-]1 | 16 ± 3 |
| C=CC=C.O.[N-]=[N+]=[N-] | 39 ± 2 |
| C=CCCO[NH-].N#N | 163 ± 3 |
| [N-]=[NH+][N-]C/C=C/CO | 243 ± 2 |
| C=CCCN=[N+]=[N-].[OH-] | 170 ± 2 |

Reactions of C=Cc1ccc(C#N)cc1.[BH4-]

| product | reaction energy (kJ/mol) |
|---|---|
| B.C[CH-]c1ccc(C#N)cc1 | 51 ± 3 |
| N#Cc1ccccc1.[BH3-]C=C | -16 ± 3 |

Reactions of C=CS.[Br-]

| product | reaction energy (kJ/mol) |
|---|---|
| CC=S.[Br-] | -1 ± 1 |
| C1CS1.[Br-] | 14 ± 1 |
| C=CBr.[SH-] | 150 ± 2 |
| Br.C#C.[SH-] | 264 ± 1 |
| C#CS.[Br-].[H][H] | 221 ± 1 |

Reactions of C=Cc1ccc(Cl)cc1.[Br-]

| product | reaction energy (kJ/mol) |
|---|---|
| C=Cc1ccc(Br)cc1.[Cl-] | 28 ± 3 |
| ClC1=CCC2=CCC2=C1.[Br-] | 191 ± 3 |

Reactions of C=CC(F)F.[Br-]

| product | reaction energy (kJ/mol) |
|---|---|
| C=CC(F)Br.[F-] | 140 ± 2 |
| C=C=CF.F.[Br-] | 81 ± 2 |

Reactions of C=CC1CC1.[Br-]

| product | reaction energy (kJ/mol) |
|---|---|
| C=C[CH-]CCBr | 181 ± 2 |
| C=CC(Br)C[CH2-] | 286 ± 2 |

Reactions of C=Cc1ccco1.[Br-]

| product | reaction energy (kJ/mol) |
|---|---|
| [O-]/C=C\C=C=CCBr | 187 ± 2 |
| Br.C=C=C=C/C=C\[O-] | 248 ± 2 |

Reactions of C=CCCO.[Br-]

| product | reaction energy (kJ/mol) |
|---|---|
| C=CCCBr.[OH-] | 231 ± 2 |

Reactions of C=CC(=O)O.[Br-]

| product | reaction energy (kJ/mol) |
|---|---|
| O.[CH-]=CC(=O)Br | 239 ± 2 |
| C=CBr.O=[C-]O | 284 ± 2 |